Calculated reactions, lowest barriers found (gas phase, no zero-point energy; from a machine-learned potential, ±2 kJ/mol)

reaction, barrier, reaction energy (kJ/mol)
CCC1(C(=O)S)CN1 -> CCC1(C(O)=S)CN1 | 144 | +8
CCC1(C(=O)S)CN1 -> C=[NH+]/C(CC)=C(/[O-])S | 181 | +40
CCC1(C(=O)S)CN1 -> C=[NH+]/C(CC)=C(\[O-])S | 187 | +23
CCC1(C(=O)S)CN1 -> CC/C(=[NH+]\C)C(=O)[S-] | 238 | -17
CCC1(C(=O)S)CN1 -> CC/C(=C/N)C(=O)S | 264 | -89
CCC1(C(=O)S)CN1 -> CC/C(=N/C)C(=O)S | 276 | -19